Easiest reactions found, calculated (electronic energies, gas phase; relative to the pair in contact; products in contact; machine-learned potential)

From C=[NH2+].CC(=C=O)CCl
- CC1(CCl)C[NH2+]C1=O: Ea = 6 ± 2 kJ/mol; ΔE = -92 ± 2 kJ/mol
- C=N.CC(C#[O+])CCl: Ea = 43 ± 2 kJ/mol; ΔE = 33 ± 2 kJ/mol
From C=[NH2+].O=C=CCCc1ccccc1
- C=N.[O+]#CCCCc1ccccc1: Ea = 20 ± 4 kJ/mol; ΔE = 3 ± 4 kJ/mol
From C=[NH2+].CSCC=C=O
- C=N.CSCCC#[O+]: Ea = 47 ± 2 kJ/mol; ΔE = 35 ± 2 kJ/mol
- CSCC#COC[NH3+]: Ea = 198 ± 2 kJ/mol; ΔE = 104 ± 2 kJ/mol
From C=[NH2+].O=C=CCC(=O)O
- C=N.O=C1CCC(=[OH+])O1: Ea = 76 ± 3 kJ/mol; ΔE = 34 ± 3 kJ/mol
From C=[NH2+].CC(=C=O)C(F)F
- C=N.CC(C#[O+])C(F)F: Ea = 69 ± 3 kJ/mol; ΔE = 62 ± 3 kJ/mol
- C/C(C#[O+])=C\F.NCF: Ea = 77 ± 3 kJ/mol; ΔE = 35 ± 3 kJ/mol
- C[NH2+]C(=O)C(C)=C(F)F: Ea = 139 ± 3 kJ/mol; ΔE = -52 ± 3 kJ/mol
- C=C(C(=O)C[NH3+])C(F)F: Ea = 161 ± 3 kJ/mol; ΔE = -89 ± 3 kJ/mol
From C=[NH2+].COCC=C=O
- C[NH2+]C(=O)/C=C/OC: Ea = 100 ± 2 kJ/mol; ΔE = -97 ± 2 kJ/mol
From C=[NH2+].CC=C=O
- C=N.CCC#[O+]: Ea = 22 ± 2 kJ/mol; ΔE = 8 ± 2 kJ/mol
- CC#COC[NH3+]: Ea = 166 ± 2 kJ/mol; ΔE = 90 ± 2 kJ/mol
- O=C1CCC[NH2+]1: Ea = 237 ± 2 kJ/mol; ΔE = -158 ± 2 kJ/mol
- C/C=C(/O)C=[NH2+]: Ea = 275 ± 2 kJ/mol; ΔE = -126 ± 2 kJ/mol
From C=[NH2+].O=C=CCCCO
- C=N.[O+]#CCCCCO: Ea = 31 ± 3 kJ/mol; ΔE = 13 ± 3 kJ/mol
- [NH3+]COC#CCCCO: Ea = 172 ± 3 kJ/mol; ΔE = 80 ± 3 kJ/mol
From CC(=C=O)c1ccc(C#N)cc1.C[O-]
- CC(=C=O)c1[c-]cc(C#N)cc1.CO: Ea = 23 ± 4 kJ/mol; ΔE = 17 ± 4 kJ/mol
From C=[O+]C.O=C=CCF
- C=CC#[O+].COCF: Ea = 18 ± 2 kJ/mol; ΔE = -62 ± 2 kJ/mol
- C=CC#[O+].C=O.CF: Ea = 219 ± 2 kJ/mol; ΔE = -25 ± 2 kJ/mol
- C=O.C[O+]=C=CCF: Ea = 230 ± 3 kJ/mol; ΔE = 73 ± 2 kJ/mol
From C=[O+]C.CC(=C=O)c1ccco1
- C/C(=C1/C=CC=[O+]1)C1COCO1: Ea = 79 ± 2 kJ/mol; ΔE = -156 ± 2 kJ/mol
- C=O.CC(=C=O)c1ccc[o+]1C: Ea = 202 ± 2 kJ/mol; ΔE = 41 ± 2 kJ/mol
- C=O.C[O+]=C=C(C)c1ccco1: Ea = 212 ± 3 kJ/mol; ΔE = 47 ± 2 kJ/mol
From C=[O+]C.CC=C=O
- C=[O+]CO/C=C\C: Ea = 94 ± 1 kJ/mol; ΔE = 1 ± 1 kJ/mol
- C=[O+]CO/C=C/C: Ea = 116 ± 1 kJ/mol; ΔE = -5 ± 1 kJ/mol
- C=O.CC=C=[O+]C: Ea = 209 ± 1 kJ/mol; ΔE = 49 ± 1 kJ/mol